Computed reactions, easiest found (gas phase, no zero-point energy; relative to separate molecules; ±0.04 eV)

C=C=NCCCl.C[C@@H]1N=N[C@@H]1O

| product | barrier (eV) | reaction energy (eV) |
|---|---|---|
| CC1=NN(C/C=N\CCCl)C1O | 1.95 | -1.20 |

C=COC1CO1.O=CC(=O)CF

| product | barrier (eV) | reaction energy (eV) |
|---|---|---|
| C[C@@H](O/C(C=O)=C/F)O[C@H]1CO1 | 1.48 | -0.66 |
| C[C@@H](OC(=C=O)CF)O[C@H]1CO1 | 1.75 | -0.43 |

C=C(C)CC(C)(C#CC)SN

| product | barrier (eV) | reaction energy (eV) |
|---|---|---|
| C=C(C)CC1(C)/C(=C\C)S1=N | 1.99 | 1.09 |

Cc1o[nH][nH]sc1F.O=C(O)CCF

| product | barrier (eV) | reaction energy (eV) |
|---|---|---|
| C[C@@]1(OC(=O)CCF)ONNS[C@H]1F | 1.25 | -1.05 |
| C[C@@H]1ONNS[C@@]1(F)OC(=O)CCF | 1.61 | -1.26 |
| C[C@@H]1ONNS[C@@]1(F)O/C(O)=C\CF | 2.18 | -0.24 |